Easiest reactions found, calculated (electronic energies, gas phase; products apart; closed-shell steps only; machine-learned potential)

# B/C(=C(\C)CC)C(C)(O)NC

| product | reaction energy (kcal/mol) | barrier (kcal/mol) | kind |
|---|---|---|---|
| [BH2-]=C1C(C)(O)[NH+](C)C1(C)CC | 17.8 ± 0.8 | 31.5 ± 0.8 | ring closure (ring of 4) |
| B/C(C(C)=O)=C(\C)CC.CN | 4.7 ± 0.8 | 37.8 ± 0.8 | loss of methylamine |
| BC(/C(C)=N\C)=C(\C)CC.O | 4.9 ± 0.8 | 41.9 ± 0.8 | loss of water |

---

# CC(Cl)N(C)/C=C/O

| product | reaction energy (kcal/mol) | barrier (kcal/mol) | kind |
|---|---|---|---|
| CC(Cl)N(C)CC=O | -6.9 ± 0.6 | 60.8 ± 0.6 | [1,3] hydrogen shift |
| C/N=C\CO.C=CCl | 28.7 ± 0.6 | 68.9 ± 0.6 |  |

---

# O=C1C[C@@H]2CN2[C@H]1Cl

| product | reaction energy (kcal/mol) | barrier (kcal/mol) | kind |
|---|---|---|---|
| C=CC/N=C\C(=O)Cl | 2.9 ± 0.6 | 41.5 ± 0.6 |  |
| O/C(=C/Cl)CC1C=N1 | 29.9 ± 0.6 | 71.7 ± 0.6 |  |
| OC1=C[C@@H]2CN2[C@H]1Cl | 7.9 ± 0.6 | 75.7 ± 0.6 | [1,3] hydrogen shift |
| Cl.O=C1C=CN2CC12 | 11.3 ± 0.6 | 76.3 ± 0.6 | loss of hydrogen chloride |
| OC1=C(Cl)N2CC2C1 | 9.6 ± 0.6 | 81.1 ± 0.6 | [1,3] hydrogen shift |
| C=[N+]1CCC([O-])=C1Cl | 1.9 ± 0.6 | 106.6 ± 0.6 |  |

---

# CC(C)(F)[SiH](N)CO

| product | reaction energy (kcal/mol) | barrier (kcal/mol) | kind |
|---|---|---|---|
| CC(C)(CO)[SiH](N)F | -53.0 ± 0.6 | 31.3 ± 0.6 |  |
| CC(C)(F)C[SiH](N)O | -51.7 ± 0.6 | 60.5 ± 0.6 |  |
| C=[Si](N)C(C)(C)F.O | 25.3 ± 0.6 | 73.0 ± 0.6 | loss of water |
| C=O.CC(C)(F)[Si-]=[NH2+].[H][H] | 62.8 ± 0.6 | 73.3 ± 0.6 |  |
| CC(C)=[Si](N)CO.F | 35.1 ± 0.6 | 74.4 ± 0.6 | loss of hydrogen fluoride |

---

# C=C(C)C1(C)CN1

| product | reaction energy (kcal/mol) | barrier (kcal/mol) | kind |
|---|---|---|---|
| CC(C)=C(C)C=N | -17.9 ± 0.5 | 62.0 ± 2.1 |  |
| C=C(C)/C(C)=N/C | -12.7 ± 0.5 | 67.8 ± 0.5 |  |
| C=CC.CC1=NC1 | 29.6 ± 0.5 | 104.2 ± 0.7 | loss of propene |
| C.C=C(C)C1=NC1 | 22.4 ± 0.5 | 104.7 ± 0.5 | loss of methane |

---

# CS/C=C\C(C)=C\CO

| product | reaction energy (kcal/mol) | barrier (kcal/mol) | kind |
|---|---|---|---|
| C/C(=C/C=S)C(C)CO | -5.1 ± 0.6 | 57.5 ± 0.6 | [1,5] shift of a group |

---

# CN(C)C/C(O)=C(\F)CF

| product | reaction energy (kcal/mol) | barrier (kcal/mol) | kind |
|---|---|---|---|
| C=C(F)C(=O)CN(C)C.F | 3.5 ± 0.7 | 34.8 ± 0.7 | loss of hydrogen fluoride |
| CN(C)CC(O)=C=CF.F | 30.9 ± 0.7 | 84.1 ± 0.7 | loss of hydrogen fluoride |
| CN(C)C.O=C=C(F)CF | 34.3 ± 0.7 | 96.8 ± 0.7 |  |

---

# C=C1C(=C)N(P)N(C)C1CP

| product | reaction energy (kcal/mol) | barrier (kcal/mol) | kind |
|---|---|---|---|
| C=C1[C-](C)[N+](=P)N(C)C1CP | 2.6 ± 0.8 | 33.7 ± 0.8 | [1,4] hydrogen shift |
| C=C1C(=C)N([PH-])[NH+](C)C1CP | 34.8 ± 0.8 | 41.9 ± 0.8 | [1,3] hydrogen shift |
| C=NN(P)C(=C)/C(C)=C/CP | 7.4 ± 0.8 | 56.0 ± 0.8 |  |
| C=NC(CP)C(=C)/C(C)=N\P | -9.6 ± 0.8 | 57.1 ± 0.8 |  |